Loss of methanethiol, calculated (gas phase, no zero-point energy; products apart; closed-shell steps only)

(reaction energy, barrier; kcal/mol)
- COC(N)(CCS)SC → COC(=N)CCS.CS: 6.7 ± 0.6, 38.6 ± 0.6
- CSC(C)F → C=CF.CS: 27.0 ± 0.3, 75.9 ± 2.0
- C#COC(F)CSSC → C#COC(F)C=S.CS: 33.5 ± 0.7, 67.5 ± 0.6
- CSCC(C)C=N → C=C(C)C=N.CS: 16.9 ± 0.5, 71.7 ± 0.6
- CN(C)C(O)(CS)OCO → CN(C)C(=O)OCO.CS: -12.7 ± 0.7, 75.0 ± 0.8
- CSCC(F)[SiH3] → C=C(F)[SiH3].CS: 19.3 ± 0.4, 74.5 ± 0.4
- CSC(F)C[Si](C)(C)C → CS.C[Si](C)(C)/C=C/F: 24.9 ± 0.6, 66.4 ± 0.7
- CCC(CCF)SC → CC/C=C/CF.CS: 23.3 ± 0.6, 72.5 ± 0.6
- CS[C@H](S)[C@@]1(C)C[C@@H]1C → CS.C[C@H]1C[C@]1(C)C=S: 19.0 ± 0.6, 39.9 ± 0.6
- CSCC(F)C(C)=O → C=C(F)C(C)=O.CS: 22.2 ± 0.6, 68.1 ± 0.6
- CSC(N)(O)N(C)N → CN(N)C(N)=O.CS: -11.2 ± 0.6, 18.3 ± 0.6
- C=CC(C)(C)CC(C)SC → C=CCC(C)(C)C=C.CS: 22.7 ± 0.7, 70.5 ± 0.7